Isomers, calculated energies in eV (electronic energies, gas phase; best shapes found; from a machine-learned potential)

C=C(C)C(N)(N)/C=N/C < C/N=C/C1(N)NC1(C)C < C=C(C)C(N)([NH3+])/[C-]=N/C
0.00, 0.23 ± 0.03, 2.59 ± 0.03

---

CC(=O)NC(CO)OP(=O)(O)O < CC(=O)NC1COP(O)(O)(O)O1 < C/C(O)=N/C(CO)OP(=O)(O)O < C=C([O-])[NH2+]C(CO)OP(=O)(O)O
0.00, 0.56 ± 0.04, 0.65 ± 0.04, 1.85 ± 0.04

---

C=C1CC(=O)NC1C < C=CC(=C)CC(N)=O < C=C(C)C(C)N=C=O < C=C1CC(O)=NC1C < C/C=C1/COC(=N)C1 < C=C1C=C(O)NC1C < C=C(CC=O)C(C)=N < C=C1C=C([O-])[NH2+]C1C < C[C@@H]1N2C(=O)C[C@]12C
0.00, 0.45 ± 0.02, 0.47 ± 0.02, 0.48 ± 0.02, 0.80 ± 0.02, 0.86 ± 0.02, 1.10 ± 0.02, 1.33 ± 0.02, 1.62 ± 0.02

---

CC1=CC(Cl)(C#N)CC1 < CCC(=C=C(C)Cl)C#N < CC#CC(Cl)(C#N)CC < C=C=C1C(=N)C1(Cl)CC
0.00, 1.22 ± 0.03, 1.48 ± 0.03, 3.22 ± 0.03

---

N=C1N=C(Cl)SC1F < F/C=C1/N=C(Cl)SN1 < N=C1C(F)N1C(=S)Cl < FC1N/C1=N\C(=S)Cl < F/C=C1\N=S=C(Cl)N1 < F/C=C1\N=[S+]C(Cl)[N-]1
0.00, 0.86 ± 0.02, 1.79 ± 0.02, 1.84 ± 0.02, 1.95 ± 0.02, 2.33 ± 0.09

---

O=P(O)(O)OCC(O)O < OC1COP(O)(O)(O)O1 < OC(O)C1OP1(O)(O)O
0.00, 0.45 ± 0.03, 2.04 ± 0.03